Computed barriers and reaction energies (electronic energies, gas phase; products apart; from a machine-learned potential, ±0.03 eV)

reactant: C=C1[C@@H](CC)[C@@:2](N)([OH:3])[O:1]1
product: C=C(C(CC)[C:2](N)=[O:3])[OH:1]
bonds: broken O1-C2, O3-H4; formed O1-H4
reaction energy: -1.13 eV
barrier: 0.84 eV

reactant: CC[C@@H]1C(=[CH2:1])[O:2][C@:3]1(N)[OH:4]
product: CCC(C([CH3:1])=[O:2])[C:3](N)=[O:4]
bonds: broken O2-C3, O4-H5; formed C1-H5
reaction energy: -1.54 eV
barrier: 0.88 eV

reactant: C=C1[C@@H](CC)[C@:2](O)([NH2:3])[O:1]1
product: C=C(C(CC)[C:2](O)=[NH:3])[OH:1]
bonds: broken O1-C2, N3-H4; formed O1-H4
reaction energy: -0.50 eV
barrier: 1.31 eV

reactant: C=C1O[C@:1]([NH2:2])([OH:3])[C@@H]1CC
product: C=C1O[C:1](=[O:3])C1CC.[NH3:2]
bonds: broken C1-N2, O3-H4; formed N2-H4
reaction energy: 0.10 eV
barrier: 1.71 eV